Easiest reactions found, calculated (electronic energies, gas phase; reactants and products apart; from a machine-learned potential)

product, reaction energy, barrier (kJ/mol)

Start: C[C@]1(F)CC[C@H]2C[C@H]2O1
C=C1CC[C@H]2C[C@H]2O1.F	93 ± 3	197 ± 3
CC1=CCCC(C)(F)O1	-80 ± 3	283 ± 9
C=C1CCCC(C)(F)O1	-59 ± 3	286 ± 3
C=C(F)CC[C@H]1C[C@H]1O	80 ± 3	304 ± 3
C/C(F)=C/C[C@H]1C[C@H]1O	77 ± 3	358 ± 3

---

Start: C=C1CO[C@H](O)[C@@]1(F)CF
C=C(CO)C(F)(C=O)CF	32 ± 3	198 ± 3
C/C(COC=O)=C(\F)CF	-33 ± 3	220 ± 3
C=C1COC(O)/C1=C\F.F	50 ± 3	299 ± 3

---

Start: C#[N+][O-].N#C/C=C\F
N#C[C@H]1C=NO[C@H]1F	-196 ± 2	60 ± 3
N#C[C@H]1ON=C[C@H]1F	-155 ± 2	66 ± 2
F/C=C\c1ncno1	-226 ± 2	67 ± 2
N#C/C=C\F.[C-]#[N+]O	61 ± 2	216 ± 3

---

Start: C/C=C/C#N.C=CO
CCC(C#N)CC=O	-120 ± 2	133 ± 2